Loss of ketene, calculated (electronic energies, gas phase; products apart; closed-shell steps only; from a machine-learned potential, ±0.6 kcal/mol)

(barrier, reaction energy; kcal/mol)
C#CO[C@@H](O)[C@@](C)(C=O)CO → C=C=O.CC(C=O)(C=O)CO: 20.4, -20.0
CC(=O)N=C=C=CS → C=C=O.N#C/C=C\S: 42.1, -8.7
C=CCS/C=C/OC(C)=O → C=C=O.C=CCS/C=C/O: 73.6, 36.0
C=CC(S/C=C/C=O)C(C)=O → C/C=C\S/C=C/C=O.C=C=O: 73.7, 25.3
CC(=O)OCC(=O)Oc1ccccc1 → C=C=O.O=C(CO)Oc1ccccc1: 79.3, 38.3
C=C(O)C(N)C#N → C=C=O.N#CCN: 89.2, 17.6
C=C(O)C(Cl)B(N)O → C=C=O.NB(O)CCl: 93.0, 17.2